Calculated reaction energies (gas phase, no zero-point energy; reactants and products apart; machine-learned potential, ±0.6 kcal/mol)

Reactions of C[C@@H]1[C@@H](C=O)CP2C[C@@H]12
- C[C@H]1C=CPC[C@@H]1C=O: energy change 0.7 kcal/mol
- CC1=PC[C@H](C=O)[C@H]1C: energy change -3.0 kcal/mol
Reactions of CNC1=C(C)CNC1O
- CN/C(C=O)=C(\C)CN: energy change 7.6 kcal/mol
- CNC1=C(C)CN=C1.O: energy change 7.2 kcal/mol
- CNc1c[nH]cc1C.O: energy change -3.9 kcal/mol
- CN[C@@]12O[C@@H]1NC[C@H]2C: energy change 11.7 kcal/mol
- CN/C=C(\C)CNC=O: energy change -4.7 kcal/mol
- CN[C@H]1[C@]2(C)CN[C@]12O: energy change 37.9 kcal/mol
- CN/C=C(\C)C/N=C\O: energy change 11.2 kcal/mol
Reactions of B1CC2=C[NH+]=[C-]N12.C[C-]1[S+]2N(C)C12Br
- C[C@@H]1SN(C)[C@@]1(Br)C1=NC=C2CBN21: energy change -54.5 kcal/mol
Reactions of C=C(SSCF)SC(C)ON
- CC(=S)SC(C)ON.FC=S: energy change 12.4 kcal/mol
- C=CON.CC(=S)SSCF: energy change 14.8 kcal/mol
- CC=O.NCC(=S)SSCF: energy change -28.8 kcal/mol
- C[C@@H]1ON[C@@](C)(SSCF)S1: energy change -18.0 kcal/mol
- C=S.CC(ON)SC(=S)CF: energy change 22.7 kcal/mol